Lowest calculated barriers found (gas phase, no zero-point energy; relative to the pair in contact; products in contact; machine-learned potential)

reaction, barrier, reaction energy (kcal/mol)
CN(C)C=C=O.[C-]#N >> C#N.CN(C)C#C[O-]  10.8 ± 0.6  8.7 ± 0.6
CN(C)C=C=O.[C-]#N >> CC#N.C[N-]C=C=O  48.1 ± 0.6  9.1 ± 0.6
CN(C)C=C=O.[C-]#N >> CN(C)/C=[C-]/OC#N  48.3 ± 0.6  24.0 ± 0.6
C=CN(C)C.[Cl-] >> C=C[N-]C.CCl  50.8 ± 0.4  45.4 ± 0.4
C=CN(C)C.[Cl-] >> C#C.CNC.[Cl-]  107.6 ± 0.5  30.5 ± 0.4
C=CN(C)C.[Cl-] >> C=C.C=NC.[Cl-]  111.5 ± 0.4  17.5 ± 0.5
CN(C)/C=C/O.[Br-] >> CBr.C[N-]/C=C/O  51.5 ± 0.5  49.0 ± 0.5
CN(C)/C=C/O.[Br-] >> CN(C)/C=C/Br.[OH-]  69.2 ± 0.5  47.1 ± 0.5
CN(C)/C=C/O.[Br-] >> CNC.O/C=[C-]\Br  75.3 ± 0.5  50.7 ± 0.5
CN(C)/C=C/O.[Br-] >> C=CN(C)C.[O-]Br  95.6 ± 0.5  57.7 ± 0.6
O=C=C[SiH3].[NH4+] >> N.[O+]#CC[SiH3]  6.2 ± 0.4  4.2 ± 0.4
O=C=C[SiH3].[NH4+] >> [H][H].[NH3+][SiH2]C=C=O  36.4 ± 0.3  -4.5 ± 0.4
O=C=C[SiH3].[NH4+] >> [NH3+]/C(O)=C/[SiH3]  40.5 ± 0.3  2.3 ± 0.3
CN(C)/C=C/Oc1ccccc1.[Cl-] >> CCl.C[N-]/C=C/Oc1ccccc1  43.9 ± 0.9  36.9 ± 0.9
CN(C)/C=C/Oc1ccccc1.[Cl-] >> CN(C)/C=C/[O-].Clc1ccccc1  50.0 ± 0.9  28.5 ± 0.9
CN(C)/C=C/S(C)=O.[Cl-] >> CCl.CN(C)/C=C/S[O-]  42.7 ± 0.6  31.3 ± 0.6
CN(C)/C=C/S(C)=O.[Cl-] >> CCl.C[N-]/C=C/S(C)=O  47.1 ± 0.7  35.2 ± 0.6
CN(C)/C=C/S(C)=O.[Cl-] >> CN(C)/C=C/Cl.CS[O-]  56.3 ± 0.6  38.4 ± 0.6
CN(C)/C=C/S(C)=O.[Cl-] >> C#CN(C)C.C[SH]=O.[Cl-]  79.0 ± 0.7  42.8 ± 0.6
CN(C)/C=C/c1ccccc1.[OH-] >> CN(C)/[C-]=C/c1ccccc1.O  8.3 ± 0.8  7.0 ± 0.8
CN(C)/C=C/c1ccccc1.[OH-] >> CN(C)/C=C/C1(O)C=C[CH-]C=C1  26.9 ± 0.9  22.0 ± 0.9
CN(C)/C=C/c1ccccc1.[OH-] >> CN(C)[CH-]C(O)c1ccccc1  29.9 ± 0.8  22.6 ± 0.8
CN(C)/C=C/c1ccccc1.[OH-] >> CO.C[N-]/C=C/c1ccccc1  70.1 ± 0.8  -11.1 ± 0.8
CC#[O+].CN(C)/C=C/C(F)F >> CC(=O)F.C[N+](C)=C/C=C\F  2.5 ± 0.8  -38.7 ± 0.8
CN(C)/C=C/c1ccco1.[Cl-] >> CCl.C[N-]/C=C/c1ccco1  45.5 ± 0.8  36.3 ± 0.8
CC#[O+].O=C=COC(F)(F)F >> CC(=O)F.O=C=C[O+]=C(F)F  18.9 ± 0.8  7.5 ± 0.8
C=C[O-].CC(=O)CC=C=O >> C=CO.CC(=O)CC#C[O-]  4.8 ± 0.4  2.3 ± 0.4
C=C[O-].CC(=O)CC=C=O >> C=CO.Cc1ccc([O-])o1  9.5 ± 0.4  -14.7 ± 0.5
C=C[O-].CC(=O)CC=C=O >> C=C([O-])CC=C=O.C=CO  14.0 ± 0.4  11.6 ± 0.4
C=C[O-].CC(=O)CC=C=O >> C=COC([C-]=O)CC(C)=O  38.0 ± 0.5  29.8 ± 0.4
C=C[O-].CC(=O)CC=C=O >> C#C[O-].C=COCC(C)=O  44.6 ± 0.4  23.1 ± 0.4
C=[O+]C.CC(C)(C)C=C=O >> C=[O+]CO/C=C\C(C)(C)C  22.1 ± 0.4  6.5 ± 0.4